Loss of carbon monoxide: 6 computed examples (electronic energies, gas phase; closed-shell steps only; machine-learned potential, ±3 kJ/mol)

barrier in kJ/mol
- N#CC#COC1=C2OC12 → C#COC#CC#N.[C-]#[O+]: 83
- COP(C)C(=O)Cl → COP(C)Cl.[C-]#[O+]: 110
- N#C[SiH]1C(=O)N=C1Br → N#C[SiH]1N=C1Br.[C-]#[O+]: 112
- N#C[SiH]1C(=O)N=C1Br → N#C[SiH](Br)C#N.[C-]#[O+]: 126
- CC1CC=NC(OC=O)=N1 → CC1CC=NC(=O)N1.[C-]#[O+]: 128
- C[C@]1(O)C(=O)[C@@]2(N)[C@@H]1C[C@H]2F → CC(=O)[C@H]1C[C@@H](F)[C@@H]1N.[C-]#[O+]: 285